Computed reactions, easiest found (gas phase, electronic energies; relative to separate molecules; products apart, ions in contact; closed-shell steps only; machine-learned potential)

Start: C=C(C)C(N)C(=C)CN
* C=C(C=N)CN.C=CC, ΔE 17.2 ± 0.6 kcal/mol, barrier 80.5 ± 2.1 kcal/mol  (loss of propene)

* * *

Start: C=C(O)C(N)(S)Br
* Br.C=C(O)C(N)=S, ΔE -3.7 ± 0.5 kcal/mol, barrier 12.2 ± 0.5 kcal/mol  (loss of hydrogen bromide)
* C=C(O)C([NH3+])([S-])Br, ΔE 15.9 ± 0.5 kcal/mol, barrier 31.3 ± 0.5 kcal/mol  ([1,3] hydrogen shift)
* Br.CC(=O)C(N)=S, ΔE -13.2 ± 0.5 kcal/mol, barrier 37.9 ± 0.5 kcal/mol  (loss of hydrogen bromide)
* C=C(O)C(=N)Br.S, ΔE 14.8 ± 0.5 kcal/mol, barrier 41.4 ± 0.5 kcal/mol  (loss of hydrogen sulfide)
* CC(=O)C(N)(S)Br, ΔE -8.9 ± 0.5 kcal/mol, barrier 61.7 ± 0.5 kcal/mol  ([1,3] hydrogen shift)

* * *

Start: C=C1NC(C)N1.NC#CS
* CC1=[NH+]C(C)N1.NC#C[S-], ΔE -13.1 ± 0.7 kcal/mol, barrier 3.3 ± 0.7 kcal/mol  (hydrogen transfer between molecules)

* * *

Start: CC1(OCCO)COC=C1O
* CC1=C(O)COC1.O=CCO, ΔE 7.1 ± 0.5 kcal/mol, barrier 39.1 ± 0.5 kcal/mol
* C[C@]1(OCCO)C[C@@]1(O)C=O, ΔE 4.2 ± 0.5 kcal/mol, barrier 59.4 ± 2.0 kcal/mol  ([1,3] shift of a group)
* CC1(OCCO)COCC1=O, ΔE -7.8 ± 0.5 kcal/mol, barrier 69.2 ± 0.5 kcal/mol
* C=COC1(C)COC=C1O.O, ΔE 12.8 ± 0.4 kcal/mol, barrier 78.0 ± 0.5 kcal/mol  (loss of water)